Easiest reactions found, calculated (gas phase, no zero-point energy; reactants and products apart; closed-shell steps only)

B/C(=C/C)CN.NC([SiH3])CO
→ C[C@H](O)[C@@]1(C[C@H](N)[SiH3])[BH2-][NH2+]C1: barrier 67.5 ± 0.8 kcal/mol; ΔE -36.5 ± 0.8 kcal/mol
CNC/C(C)=C(\S)SSC
→ CNC/C(C)=C(\[S-])[SH+]SC: barrier 38.9 ± 0.7 kcal/mol; ΔE +37.0 ± 0.7 kcal/mol  ([1,3] hydrogen shift)
→ C=S.CNCC(C)C(=S)S: barrier 42.1 ± 0.7 kcal/mol; ΔE +25.0 ± 0.7 kcal/mol
→ C=C(CNC)C(=S)S.CS: barrier 50.5 ± 0.7 kcal/mol; ΔE +22.1 ± 0.7 kcal/mol  (loss of methanethiol)
→ CNCC(C)C(=S)SSC: barrier 51.5 ± 0.7 kcal/mol; ΔE -6.3 ± 0.7 kcal/mol
→ C=C(C)C(S)SSC.C=N: barrier 51.5 ± 0.7 kcal/mol; ΔE +17.6 ± 0.7 kcal/mol
→ CN/C=C(\C)C(=S)S.CS: barrier 58.5 ± 0.7 kcal/mol; ΔE +9.3 ± 0.7 kcal/mol  (loss of methanethiol)
COC(=C=S)C1CN1
→ COC1=CCNC1=S: barrier 33.3 ± 0.6 kcal/mol; ΔE -55.5 ± 0.6 kcal/mol  ([1,3] shift of a group)
→ COC1=CNCC1=S: barrier 42.6 ± 0.6 kcal/mol; ΔE -41.6 ± 0.6 kcal/mol  ([1,3] shift of a group)
→ CO[C@]1(C=S)[C@H]2CN21: barrier 43.8 ± 2.1 kcal/mol; ΔE +10.5 ± 0.6 kcal/mol
→ C=O.SC#CC1CN1: barrier 51.8 ± 0.6 kcal/mol; ΔE +20.0 ± 0.6 kcal/mol  (loss of formaldehyde)
→ C/N=C/C(=C=S)OC: barrier 70.7 ± 0.6 kcal/mol; ΔE -10.3 ± 0.6 kcal/mol
→ C=NCC(=C=S)OC: barrier 73.4 ± 0.6 kcal/mol; ΔE -7.0 ± 0.6 kcal/mol
→ CO.S=C=C=C1CN1: barrier 81.7 ± 0.6 kcal/mol; ΔE +27.2 ± 0.6 kcal/mol  (loss of methanol)
C1NO[SiH2]1.CC(O)C(=S)Br
→ CNO[SiH2]OC(C)C(=S)Br: barrier 21.4 ± 0.7 kcal/mol; ΔE -56.5 ± 0.7 kcal/mol
B/C(C)=C(/F)CC
→ CC[C@]1(F)B[C@@H]1C: barrier 47.5 ± 0.5 kcal/mol; ΔE +26.7 ± 0.5 kcal/mol
→ BCC/C(F)=C/C: barrier 48.6 ± 0.5 kcal/mol; ΔE +7.6 ± 0.5 kcal/mol
→ BC(C)=C=CC.F: barrier 70.7 ± 0.5 kcal/mol; ΔE +26.8 ± 0.5 kcal/mol  (loss of hydrogen fluoride)
→ B/C(CC)=C(\C)F: barrier 82.3 ± 0.6 kcal/mol; ΔE -0.4 ± 0.5 kcal/mol
→ BC(C)C1(F)CC1: barrier 90.4 ± 0.5 kcal/mol; ΔE +19.3 ± 0.5 kcal/mol
C=CN1CC(Cl)CN1
→ C/C=N\CC(Cl)C=N: barrier 53.1 ± 0.7 kcal/mol; ΔE -13.5 ± 0.6 kcal/mol
→ C=CN1CC=CN1.Cl: barrier 66.0 ± 0.6 kcal/mol; ΔE +18.9 ± 0.6 kcal/mol  (loss of hydrogen chloride)
→ C=CN(CCCl)N=C: barrier 115.6 ± 0.6 kcal/mol; ΔE +10.4 ± 0.6 kcal/mol
C1=NCOC2OCC=12
→ C=O.N#CC1=COC1: barrier 8.1 ± 0.6 kcal/mol; ΔE -27.8 ± 0.6 kcal/mol  (retro-[4+2] cycloaddition)
→ C=NC#CCOC=O: barrier 12.9 ± 0.6 kcal/mol; ΔE -39.3 ± 0.6 kcal/mol
CC(O)=C=CBr.PC1=CS1
→ CC(=O)/C(=C/Br)C1(P)CS1: barrier 20.1 ± 0.8 kcal/mol; ΔE -77.1 ± 0.8 kcal/mol  (addition)